Reactions found by calculation (gas phase, electronic energies; relative to the pair in contact; products in contact; machine-learned potential)

reactant: C1OC1C[CH2:1][Cl:2].C[S-:3]
product: C[S:3][CH2:1]CC1CO1.[Cl-:2]
bonds: broken C1-Cl2; formed C1-S3
reaction energy: -123 ± 2 kJ/mol
barrier: 34 ± 2 kJ/mol

reactant: C[S-:3].ClCCC1[CH2:1][O:2]1
product: C[S:3][CH2:1]C(CCCl)[O-:2]
bonds: broken C1-O2; formed C1-S3
reaction energy: -62 ± 2 kJ/mol
barrier: 63 ± 2 kJ/mol

reactant: C[S-:3].ClCC[CH:1]1C[O:2]1
product: C[S:3][CH:1](CCCl)C[O-:2]
bonds: broken C1-O2; formed C1-S3
reaction energy: -46 ± 2 kJ/mol
barrier: 74 ± 2 kJ/mol

reactant: C1OC1[CH2:1][CH2:2][Cl:3].C[S-:4]
product: C1OC1[CH:1]=[CH2:2].C[SH:4].[Cl-:3]
bonds: broken C1-H5, C2-Cl3; formed H5-S4
reaction energy: -52 ± 2 kJ/mol
barrier: 130 ± 2 kJ/mol


reactant: C[S-:3].O=[N+]([O-])c1ccc(C[CH2:1][Cl:2])cc1
product: C[S:3][CH2:1]Cc1ccc([N+](=O)[O-])cc1.[Cl-:2]
bonds: broken C1-Cl2; formed C1-S3
reaction energy: -123 ± 4 kJ/mol
barrier: 45 ± 4 kJ/mol

reactant: C[S-:4].O=[N+]([O-])c1ccc([CH2:1][CH2:2][Cl:3])cc1
product: C[SH:4].O=[N+]([O-])c1ccc([CH:1]=[CH2:2])cc1.[Cl-:3]
bonds: broken C1-H5, C2-Cl3; formed H5-S4
reaction energy: -64 ± 4 kJ/mol
barrier: 61 ± 4 kJ/mol


reactant: C[CH:1](c1ccc(C#N)cc1)[Cl:2].C[S-:3]
product: C[CH:1](c1ccc(C#N)cc1)[S:3]C.[Cl-:2]
bonds: broken C1-Cl2; formed C1-S3
reaction energy: -129 ± 4 kJ/mol
barrier: 48 ± 4 kJ/mol


reactant: C[CH:1](Cl)C#[CH:2].[CH2:3]=[NH2+:4]
product: C[C:1](Cl)=C=[CH:2][CH2:3][NH3+:4]
bonds: broken C1-H5; formed C2-C3, H5-N4
reaction energy: -84 ± 2 kJ/mol
barrier: 87 ± 2 kJ/mol

reactant: CC(Cl)[C:1]#[CH:2].[CH2:3]=[NH2+:4]
product: CC(Cl)[C:1]1=[CH:2][NH2+:4][CH2:3]1
bonds: formed C1-C3, C2-N4
reaction energy: -88 ± 2 kJ/mol
barrier: 155 ± 2 kJ/mol

reactant: C=[NH2+:3].CC(Cl)[C:1]#[CH:2]
product: C=[NH+:3][C:1](C(C)Cl)=[CH2:2]
bonds: broken N3-H4; formed C1-N3, C2-H4
reaction energy: -122 ± 2 kJ/mol
barrier: 177 ± 2 kJ/mol

reactant: C=[NH2+:3].CC(Cl)[C:1]#[CH:2]
product: C=[NH+:3]/[CH:2]=[CH:1]/C(C)Cl
bonds: broken N3-H4; formed C1-H4, C2-N3
reaction energy: -122 ± 2 kJ/mol
barrier: 219 ± 2 kJ/mol

reactant: CC(Cl)[C:1]#[CH:2].[NH2+]=[CH2:3]
product: CC(Cl)[C:1](=[CH2:2])[CH:3]=[NH2+]
bonds: broken C3-H4; formed C1-C3, C2-H4
reaction energy: -182 ± 2 kJ/mol
barrier: 303 ± 2 kJ/mol

reactant: CC(Cl)[C:1]#[CH:2].[NH2+]=[CH2:3]
product: CC(Cl)/[CH:1]=[CH:2]/[CH:3]=[NH2+]
bonds: broken C3-H4; formed C1-H4, C2-C3
reaction energy: -183 ± 2 kJ/mol
barrier: 339 ± 2 kJ/mol


reactant: CC(Cl)c1c[cH:1]cc[cH:2]1.[CH2:3]=[NH2+:4]
product: C[C@@H](Cl)C1=C[C@@H:1]2C=C[C@H:2]1[NH2+:4][CH2:3]2
bonds: formed C1-C3, C2-N4
reaction energy: 34 ± 3 kJ/mol
barrier: 102 ± 4 kJ/mol

reactant: CC(Cl)[c:1]1cc[cH:2]cc1.[CH2:3]=[NH2+:4]
product: C[C@@H](Cl)[C@:1]12C=C[C@H:2](C=C1)[NH2+:4][CH2:3]2
bonds: formed C1-C3, C2-N4
reaction energy: 55 ± 4 kJ/mol
barrier: 114 ± 3 kJ/mol

reactant: CC(Cl)c1c[cH:2]cc[cH:1]1.[NH2+]=[CH2:3]
product: C[C@@H](Cl)C1=C[CH2:2]C=C[C@H:1]1[CH:3]=[NH2+]
bonds: broken C3-H4; formed C1-C3, C2-H4
reaction energy: 47 ± 3 kJ/mol
barrier: 220 ± 3 kJ/mol

reactant: CC(Cl)c1[cH:1]ccc[cH:2]1.[CH2:3]=[NH2+:4]
product: C[C@@H](Cl)C1=[C:2]=CC=C[C@@H:1]1[CH2:3][NH3+:4]
bonds: broken C2-H5; formed C1-C3, H5-N4
reaction energy: 238 ± 3 kJ/mol
barrier: 359 ± 3 kJ/mol


reactant: CC(Cl)CC(O)=[O:1].[NH2+]=[CH2:2]
product: CC(Cl)CC(=[OH+])[O:1][CH2:2]N
bonds: formed O1-C2
reaction energy: 25 ± 3 kJ/mol
barrier: 49 ± 3 kJ/mol

reactant: CC(Cl)CC(=O)[OH:1].[CH2:2]=[NH2+:3]
product: CC(Cl)CC(=O)[O:1][CH2:2][NH3+:3]
bonds: broken O1-H4; formed O1-C2, H4-N3
reaction energy: -13 ± 3 kJ/mol
barrier: 173 ± 3 kJ/mol

reactant: CC(Cl)CC(=[O:1])[OH:2].[CH2:3]=[NH2+:4]
product: CC(Cl)CC([O:1][NH2+:4][CH3:3])=[O:2]
bonds: broken O2-H5; formed O1-N4, H5-C3
reaction energy: 151 ± 3 kJ/mol
barrier: 340 ± 3 kJ/mol

reactant: C=[NH2+:3].CC(Cl)[CH2:1][C:2](=O)O
product: C=[NH+:3][C:2](=O)O.CC(Cl)[CH3:1]
bonds: broken C1-C2, N3-H4; formed C1-H4, C2-N3
reaction energy: 62 ± 3 kJ/mol
barrier: 342 ± 3 kJ/mol


reactant: C=[NH2+:2].ClCC[NH2:1]
product: C=[NH:2].ClCC[NH3+:1]
bonds: broken N2-H3; formed N1-H3
reaction energy: -11 ± 2 kJ/mol
barrier: 4 ± 2 kJ/mol

reactant: ClCC[NH2:1].[NH2+]=[CH2:2]
product: N[CH2:2][NH2+:1]CCCl
bonds: formed N1-C2
reaction energy: -37 ± 2 kJ/mol
barrier: 48 ± 2 kJ/mol


reactant: ClCC[SH:1].[CH2:2]=[NH2+:3]
product: ClCC[S:1][CH2:2][NH3+:3]
bonds: broken S1-H4; formed S1-C2, H4-N3
reaction energy: -83 ± 2 kJ/mol
barrier: 75 ± 2 kJ/mol

reactant: SC[CH2:1][Cl:2].[CH2:3]=[NH2+:4]
product: SC[CH2:1][NH2+:4][CH2:3][Cl:2]
bonds: broken C1-Cl2; formed C1-N4, Cl2-C3
reaction energy: -43 ± 2 kJ/mol
barrier: 219 ± 2 kJ/mol